Calculated reaction energies (gas phase, no zero-point energy; relative to the pair in contact; products in contact; machine-learned potential)

# BrCCc1ccco1.C[S-]

| product | reaction energy (kJ/mol) | kind |
|---|---|---|
| CSCCc1ccco1.[Br-] | -166 ± 3 | substitution at carbon |

# CC(Br)S(C)(=O)=O.[OH-]

| product | reaction energy (kJ/mol) | kind |
|---|---|---|
| CC(Br)=S(C)(=O)[O-].O | -23 ± 2 | hydrogen transfer between molecules |
| C=S(=O)([O-])C(C)Br.O | -27 ± 2 | hydrogen transfer between molecules |
| C=CS(C)(=O)=O.O.[Br-] | -175 ± 3 | loss of bromide |
| CC(O)S(C)(=O)=O.[Br-] | -221 ± 3 | substitution at carbon |

# C=C[O-].N#CCCCBr

| product | reaction energy (kJ/mol) | kind |
|---|---|---|
| C=COCCCC#N.[Br-] | -119 ± 3 | substitution at carbon |
| C=CO.N#C[CH-]CCBr | 43 ± 3 | hydrogen transfer between molecules |
| CC=O.N#C[CH-]CCBr | 37 ± 3 | hydrogen transfer between molecules |

# CC(=O)CCCBr.[C-]#N

| product | reaction energy (kJ/mol) | kind |
|---|---|---|
| CC(=O)CCCC#N.[Br-] | -176 ± 3 | substitution at carbon |
| C#N.C/C([O-])=C/CCBr | 12 ± 3 | hydrogen transfer between molecules |
| C[C-]=O.N#CCCCBr | 174 ± 3 | substitution at carbon |
| C=C(C)[O-].N#CCCBr | 59 ± 3 | substitution at carbon |
| CC#N.O=[C-]CCCBr | 167 ± 3 | substitution at carbon |

# CC(C)(C)CCBr.O=[N+]=O

| product | reaction energy (kJ/mol) | kind |
|---|---|---|
| CC[C+](C)CCBr.O=[NH+][O-] | -92 ± 3 |  |

# CC#[O+].CC(S)Br

| product | reaction energy (kJ/mol) | kind |
|---|---|---|
| CC(=O)Br.CC=[SH+] | -14 ± 2 | halogen transfer |

# NCCBr.[Cl-]

| product | reaction energy (kJ/mol) | kind |
|---|---|---|
| NCCCl.[Br-] | -24 ± 2 | substitution at carbon |
| C=CN.Cl.[Br-] | -23 ± 2 | loss of bromide |

# CC(Br)S(C)(=O)=O.[F-]

| product | reaction energy (kJ/mol) | kind |
|---|---|---|
| C=CS(C)(=O)=O.F.[Br-] | -112 ± 3 | loss of bromide |
| CC(F)S(C)(=O)=O.[Br-] | -104 ± 3 | substitution at carbon |